Easiest reactions found, calculated (electronic energies, gas phase; reactants and products apart; closed-shell steps only)

**C=C1CC1NO.CC(N)C1=NN1**
* C[C@H](N)C(=N)N1C[C@]12C[C@H]2NO, ΔE -57.8 ± 0.8 kcal/mol, activation energy 25.1 ± 2.2 kcal/mol
* C=C1CC1N(O)C1=NN1.CCN, ΔE 3.0 ± 0.8 kcal/mol, activation energy 79.9 ± 0.8 kcal/mol
**CBC(Cl)CC.C[C@H]1[C@H]2CN1O2**
* C/C=[N+]1\CC([BH-](C)C(Cl)CC)O1, ΔE -29.0 ± 0.8 kcal/mol, activation energy 33.6 ± 2.2 kcal/mol
**C=NC12[BH2-][NH+]1N=CO2**
* [BH2-]1[NH+]=NC2CN=C1O2, ΔE 10.8 ± 0.6 kcal/mol, activation energy 41.5 ± 0.6 kcal/mol
* C=[NH+]C12[BH2-]N1N=CO2, ΔE 25.3 ± 0.6 kcal/mol, activation energy 47.5 ± 0.6 kcal/mol
* C=[NH+][BH2-]c1nnco1, ΔE -33.8 ± 0.6 kcal/mol, activation energy 55.4 ± 0.6 kcal/mol
* C=NC12[BH2-][NH+]1N[C]O2, ΔE 34.0 ± 0.6 kcal/mol, activation energy 75.6 ± 0.6 kcal/mol
* C=NC1=[N+](NC=O)[BH2-]1, ΔE 12.2 ± 0.6 kcal/mol, activation energy 79.6 ± 0.6 kcal/mol
**C[S+]1C2CCC21**
* C[S+]=C1CCC1, ΔE -5.5 ± 0.4 kcal/mol, activation energy 40.3 ± 0.4 kcal/mol
* CSC1C[CH+]C1, ΔE 39.4 ± 0.5 kcal/mol, activation energy 40.6 ± 0.5 kcal/mol
* C=CC/C=[S+]\C, ΔE -0.6 ± 0.4 kcal/mol, activation energy 41.9 ± 0.5 kcal/mol
* CC1CCC=[S+]1, ΔE -26.4 ± 0.4 kcal/mol, activation energy 58.7 ± 0.4 kcal/mol
* C=CC1C[S+]1C, ΔE -5.2 ± 0.4 kcal/mol, activation energy 60.4 ± 2.0 kcal/mol
* C=C[S+](C)C=C, ΔE 0.2 ± 0.4 kcal/mol, activation energy 70.8 ± 2.1 kcal/mol
**N=CC(F)(OP)SC(=S)CO**
* OCC(=S)SC1(F)CNPO1, ΔE -31.9 ± 0.8 kcal/mol, activation energy 40.2 ± 0.8 kcal/mol
* N=CC(F)(OP)S/C(S)=C\O, ΔE -2.5 ± 0.8 kcal/mol, activation energy 59.0 ± 0.8 kcal/mol
**C=C(O)C1CCSC1**
* CC(=O)C1CCSC1, ΔE -10.5 ± 0.6 kcal/mol, activation energy 58.0 ± 0.6 kcal/mol
* C#CC1CCSC1.O, ΔE 30.5 ± 0.6 kcal/mol, activation energy 83.7 ± 0.6 kcal/mol
* C1CCSC1.C=C=O, ΔE 17.4 ± 0.6 kcal/mol, activation energy 92.1 ± 0.6 kcal/mol
* C[C@]1(O)[C@H]2CS[C@@H]1C2, ΔE 7.3 ± 0.6 kcal/mol, activation energy 99.3 ± 2.2 kcal/mol
**BC(=C)/C(C)=C\F**
* C=C1BC1(C)CF, ΔE 21.2 ± 0.5 kcal/mol, activation energy 33.0 ± 0.5 kcal/mol
* C/C(=C/F)C1BC1, ΔE 11.5 ± 0.5 kcal/mol, activation energy 42.9 ± 0.5 kcal/mol
* BC1=C(C)C(F)C1, ΔE 2.6 ± 0.5 kcal/mol, activation energy 48.5 ± 0.5 kcal/mol
* C=C(C)C(=C)BF, ΔE -55.2 ± 0.5 kcal/mol, activation energy 52.1 ± 0.5 kcal/mol
* B/C(C)=C1/CC1F, ΔE 20.0 ± 0.5 kcal/mol, activation energy 66.7 ± 2.1 kcal/mol
* C/C(CF)=C1/BC1, ΔE 17.0 ± 0.5 kcal/mol, activation energy 68.7 ± 2.1 kcal/mol
**C=C(C)CC(C)C=O**
* C=C1C[C@H](C)[C@H](O)C1, ΔE -5.6 ± 0.3 kcal/mol, activation energy 43.3 ± 0.3 kcal/mol
* C=C1C[C@H](C)[C@@H](O)C1, ΔE -5.6 ± 0.3 kcal/mol, activation energy 43.7 ± 0.3 kcal/mol
* C=C(C)CO/C=C/C, ΔE 17.3 ± 0.3 kcal/mol, activation energy 48.2 ± 0.3 kcal/mol
* CC1=C[C@H](C)[C@H](O)C1, ΔE -8.5 ± 0.3 kcal/mol, activation energy 58.7 ± 0.3 kcal/mol
* C=C1COCC(C)C1, ΔE 0.4 ± 0.3 kcal/mol, activation energy 60.6 ± 0.3 kcal/mol
* C=C(C)C/C(C)=C\O, ΔE 5.9 ± 0.3 kcal/mol, activation energy 61.5 ± 0.3 kcal/mol
* CC1=COC(C)(C)C1, ΔE -7.4 ± 0.3 kcal/mol, activation energy 62.0 ± 0.3 kcal/mol
* CC1=COCC(C)C1, ΔE -5.5 ± 0.3 kcal/mol, activation energy 65.8 ± 0.3 kcal/mol
* CC1=CC(C)COC1, ΔE -1.8 ± 0.3 kcal/mol, activation energy 69.7 ± 0.3 kcal/mol
* C=C(C)C/C(C)=C/O, ΔE 6.9 ± 0.3 kcal/mol, activation energy 73.3 ± 0.3 kcal/mol
* C[C@H]1C[C@@H]2CO[C@H]1C2, ΔE -8.9 ± 0.3 kcal/mol, activation energy 81.9 ± 0.4 kcal/mol